Isomers, calculated energies in eV (gas phase, no zero-point energy; best shapes found; machine-learned potential, ±0.03 eV)

C=C1SCCC1(C)OC < C=C(OC)C(=S)CCC < C=C(OC)C(=C)SCC < C=C1SC1(CCC)OC
0.00, 0.64, 0.74, 0.96

O=COCC(=O)CO < O=C1COCOC1O < O/C=C1/COCOO1
0.00, 0.57, 3.46